[3,3] sigmatropic shift, calculated reaction energy and barrier (electronic energies, gas phase; closed-shell steps only; from a machine-learned potential)

reaction energy, barrier in kcal/mol
C=C1OCCC1(F)OC#N | O=C=NCC1=C(F)CCO1 | -16.1 ± 0.7 | 25.0 ± 0.7
C=N[C@H](C)[C@@](C)(O)N=O | C/C=N\CO/N=C(/C)O | -16.1 ± 0.6 | 25.1 ± 0.7
C=C(C)C(N)NC#C[SiH3] | C/C(=C\N)CC([SiH3])=C=N | -12.5 ± 0.6 | 26.9 ± 0.6
C[Si](C)(C)[C@H]1C=CCC[C@H]1C=O | C[Si](C)(C)/C=C/C1CCC=CO1 | 14.0 ± 0.8 | 49.2 ± 0.8
C#CC1CC=CCC1 | C=CC1C=C=CCC1 | 29.9 ± 0.3 | 57.1 ± 0.4
O=C(O)C[C@H]1C=CCC[C@H]1S | C=C(O)O[C@@H]1C=C[C@H](S)CC1 | 34.3 ± 0.8 | 60.1 ± 0.8